[R]c1ccc[nH]1 with phosphaethene (addition): calculated barriers for 12 substituents R (gas phase, no zero-point energy; relative to separate molecules; lowest routes found; from a machine-learned potential, ±3 kJ/mol)

R = 4-fluorophenyl: C=P.Fc1ccc(-c2ccc[nH]2)cc1 → Fc1ccc(C2=NC=CC2CP)cc1

R,barrier / kJ/mol,reaction energy / kJ/mol
silyl,167,-20
4-fluorophenyl,132,-44
acetoxy,130,-55
cyano,163,-20
methyl,139,-43
allyl,147,-38
propynyl,146,-33
phenoxy,143,-70
bromo,142,-49
ethyl,144,-41
acetyl,180,-14
2-furyl,134,-40